[1,2] shift of a group: 6 computed examples (gas phase, electronic energies; closed-shell steps only; ±0.02 eV)

reaction energy, barrier in eV
O=C(CO)C[N+](=O)[O-] | O=NOCC(=O)CO | -0.01 | 2.86
CC(=O)C(O)C(F)F | CC(=O)[OH+][CH-]C(F)F | +3.18 | 3.50
O=C(C[N+](=O)[O-])C(O)C(F)F | O=NOCC(=O)C(O)C(F)F | 0.00 | 2.90
BC1/C(=C/C)CN1[SiH3] | C/C=C1/[BH2-]C=[N+]([SiH3])C1 | -0.88 | 0.50
CNC1CCCNO1 | CNC1CCC[NH+]1[O-] | +0.47 | 2.34
O=C1C=CC([O-])(O)C(Cl)=C1 | O=C1C(Cl)=CC([O-])=CC1O | +0.05 | 0.68